Calculated start, saddle point and product (electronic energies, gas phase; machine-learned potential, ±3 kJ/mol)

NN1CCOC1(N)O → NC(=O)N(N)CCO

17
reactant, positions in Å
N 1.669 0.624 -0.933
N 0.409 0.619 -0.295
C 0.428 0.650 1.160
C -1.005 0.256 1.447
O -1.332 -0.652 0.388
C -0.340 -0.581 -0.628
N -0.844 -0.501 -1.942
O 0.437 -1.753 -0.543
H 2.020 1.570 -0.907
H 2.314 0.015 -0.438
H 0.682 1.643 1.522
H 1.141 -0.078 1.569
H -1.140 -0.248 2.401
H -1.668 1.119 1.394
H -1.321 -1.353 -2.191
H -1.457 0.294 -2.037
H 0.089 -2.240 0.208

17
transition state, 132 kJ/mol above the reactant
N 1.579 0.818 -0.958
N 0.331 0.587 -0.302
C 0.425 0.502 1.152
C -0.968 0.076 1.592
O -1.381 -0.910 0.686
C -0.195 -0.635 -0.837
N -0.778 -0.498 -2.020
O 0.283 -1.814 -0.509
H 1.793 1.799 -0.847
H 2.309 0.281 -0.493
H 0.719 1.476 1.540
H 1.175 -0.242 1.448
H -0.961 -0.295 2.620
H -1.648 0.931 1.540
H -1.069 -1.325 -2.505
H -1.100 0.406 -2.307
H -0.432 -1.771 0.378

17
product, -81 kJ/mol relative to the reactant
N 0.777 1.425 -0.891
N 0.373 0.213 -0.315
C 0.469 0.003 1.126
C -0.868 0.058 1.842
O -1.656 -1.087 1.628
C 0.097 -0.845 -1.138
N 0.308 -0.643 -2.466
O -0.292 -1.914 -0.677
H 0.189 2.170 -0.542
H 1.735 1.626 -0.627
H 1.121 0.787 1.513
H 0.940 -0.963 1.311
H -0.682 0.144 2.915
H -1.404 0.961 1.526
H -0.122 -1.319 -3.068
H 0.433 0.298 -2.787
H -1.332 -1.528 0.827

Changing bonds at start, saddle and product (Å; atoms numbered as listed): O5-C6 1.42, 1.95, 3.28; O8-H17 0.96, 1.14, 1.87; O5-H17 2.14, 1.32, 0.97


C/C=C(\OCC)C(Cl)C=N → C=C.CCC(=O)C(Cl)C=N (loss of ethylene)

22
reactant, positions in Å
C -0.869 -0.720 -2.278
C -0.864 0.260 -1.154
C -0.514 -0.024 0.103
O -0.239 -1.313 0.482
C 1.060 -1.538 1.045
C 2.155 -1.372 0.015
C -0.527 1.010 1.198
Cl 1.061 1.844 1.350
C -1.644 2.014 1.015
N -1.565 3.269 0.883
H -0.178 -0.405 -3.061
H -0.581 -1.709 -1.933
H -1.858 -0.783 -2.731
H -1.164 1.279 -1.364
H 1.223 -0.874 1.896
H 1.020 -2.561 1.415
H 1.997 -2.053 -0.819
H 3.123 -1.590 0.464
H 2.177 -0.352 -0.364
H -0.678 0.503 2.151
H -2.628 1.547 0.996
H -0.588 3.564 0.917

22
transition state, 184 kJ/mol above the reactant
C -0.769 -1.013 -1.911
C -0.508 0.075 -0.906
C -0.671 -0.153 0.464
O -0.511 -1.302 0.961
C 1.496 -1.781 0.695
C 1.961 -0.989 -0.361
C -0.713 1.029 1.426
Cl 0.958 1.572 1.786
C -1.573 2.164 0.929
N -1.250 3.367 0.704
H -0.124 -0.910 -2.782
H -0.600 -1.989 -1.460
H -1.803 -0.974 -2.255
H -0.586 1.100 -1.254
H 1.684 -1.495 1.717
H 1.183 -2.798 0.527
H 2.146 -1.485 -1.307
H 2.652 -0.191 -0.113
H 0.920 -0.262 -0.667
H -1.110 0.658 2.369
H -2.605 1.863 0.747
H -0.261 3.508 0.918

22
product, 13 kJ/mol relative to the reactant
C -0.598 -0.794 -2.312
C -0.178 0.252 -1.297
C -0.798 0.021 0.052
O -1.542 -0.898 0.303
C 1.529 -1.971 1.286
C 2.469 -1.585 0.425
C -0.573 1.050 1.167
Cl 0.950 1.948 1.026
C -1.778 1.975 1.188
N -1.799 3.232 1.062
H -0.131 -0.594 -3.273
H -0.303 -1.787 -1.981
H -1.678 -0.800 -2.443
H -0.448 1.264 -1.612
H 1.378 -1.449 2.221
H 0.886 -2.815 1.084
H 2.628 -2.109 -0.506
H 3.105 -0.736 0.630
H 0.905 0.267 -1.163
H -0.538 0.495 2.102
H -2.717 1.437 1.314
H -0.849 3.593 0.952

Changing bonds at start, saddle and product (Å; atoms numbered as listed): O4-C5 1.43, 2.08, 3.40; C6-H19 1.09, 1.31, 2.90; C2-H19 3.20, 1.49, 1.09